Addition, calculated reaction energy (electronic energies, gas phase; relative to separate molecules; closed-shell steps only)

reaction energy in kJ/mol
CC(=O)NC1CO1.NN → C[C@@](O)(NN)N[C@H]1CO1: -6 ± 3
C#CCC1CO1.C=CO → C=C(CC=O)CC1CO1: -187 ± 2
C=CC(=C)C.OCC1CO1 → C/C=C(/C)C[C@@H]1O[C@@H]1CO: -94 ± 2
ClCC1CO1.Oc1ccccc1 → OC1=CCC=C[C@@H]1[C@H](Cl)[C@H]1CO1: 37 ± 4
C=C(C)C1CO1.CP(C)C → C[C@@H](CCP(C)C)[C@H]1CO1: -87 ± 3
C=[N+](C)[O-].CC(C)C1CO1 → C[C@@H](CCN(C)O)[C@H]1CO1: -84 ± 3